Computed activation energies (gas phase, electronic energies; relative to separate molecules; closed-shell steps only; machine-learned potential)

BrCC[CH:2]=[CH2:1].O=[C:3]=C(O)N=[O:4]>>O=[C:3]1C(O)=N[O:4][CH2:1][CH:2]1CCBr
formed C1-O4, C2-C3
barrier 18.8 ± 0.8 kcal/mol

BrC[CH2:2]C=[CH2:1].O=[C:3]=C(O)[N:4]=O>>O=[CH:3]/C(O)=[N+:4](/[O-])[CH2:1]/C=[CH:2]/CBr
broken C2-H5; formed C1-N4, H5-C3
barrier 35.4 ± 2.1 kcal/mol

C=C[CH2:1]CBr.O=[C:2]=C(O)N=[O:3]>>C=C[CH:1](CBr)[C:2](=O)/C(O)=N\[OH:3]
broken C1-H4; formed C1-C2, H4-O3
barrier 35.7 ± 0.8 kcal/mol

C[NH:1][CH:2]1CCC[NH:3]1>>C/[N:1]=[CH:2]/CCC[NH2:3]
broken N1-H4, C2-N3; formed N3-H4
barrier 53.1 ± 0.5 kcal/mol

C[NH:1][CH:2]1CCC[NH:3]1>>C1C[CH:2]=[N:3]C1.C[NH2:1]
broken N1-C2, N3-H4; formed N1-H4
barrier 58.3 ± 0.5 kcal/mol

CNC1C[CH2:1]C[NH:2]1>>CNC1C[CH-:1]C[NH2+:2]1
broken C1-H3; formed N2-H3
barrier 79.3 ± 0.5 kcal/mol

CN[CH:1]1[CH2:2]CC[NH:3]1>>CN/[CH:1]=[N:3]\CC[CH3:2]
broken C1-C2, N3-H4; formed C2-H4
barrier 85.3 ± 0.5 kcal/mol

CN[CH:1]1CCC[NH:2]1>>CN[C:1]1=[N:2]CCC1.[H:3][H:4]
broken C1-H3, N2-H4; formed H3-H4
barrier 100.9 ± 0.5 kcal/mol

CB[C@@:1]1([CH3:2])C[C@H:3]1OC>>CB[C:1](C[CH2:3]OC)=[CH2:2]
broken C1-C3, C2-H4; formed C3-H4
barrier 55.2 ± 0.6 kcal/mol

C=C(Cl)[CH:1]1N=[C:2](C)[SiH2:3][O:4]1>>C=C(Cl)/[CH:1]=N/[CH:2](C)[SiH:3]=[O:4]
broken C1-O4, Si3-H5; formed C2-H5
barrier 53.7 ± 0.7 kcal/mol

C[C:4]1=[N:3]C([C:2](Cl)=[CH2:1])O[SiH2]1>>C[C@@:4]12[SiH2]O[C@H]3[C@@:2](Cl)([CH2:1]1)[N:3]32
formed C1-C4, C2-N3
barrier 54.0 ± 0.6 kcal/mol

Cl[C:2](C1O[SiH2]C([CH3:4])=[N:3]1)=[CH2:1]>>Cl[C@@:2]1([CH3:1])[C@@H]2O[SiH2]C(=[CH2:4])[N:3]21
broken C4-H5; formed C1-H5, C2-N3
barrier 59.3 ± 0.6 kcal/mol

C=C(Cl)C1O[SiH2]C([CH3:2])=[N:1]1>>C=C(Cl)C1O[SiH2]C(=[CH2:2])[NH:1]1
broken C2-H3; formed N1-H3
barrier 72.2 ± 0.6 kcal/mol

C=[C:1]([Cl:2])[CH:3]1N=C(C)[SiH2]O1>>C=[C:1]=[C:3]1N=C(C)[SiH2]O1.[ClH:2]
broken C1-Cl2, C3-H4; formed Cl2-H4
barrier 81.0 ± 0.6 kcal/mol

Br[C:1]1=C[CH2:2]S1.Cn1c(=O)[nH][cH:4][cH:3]1>>CN1C(=O)N[C@@H:4]([C@@:1]2(Br)C=[CH:2]S2)[CH2:3]1
broken C2-H5; formed C1-C4, H5-C3
barrier 36.6 ± 0.8 kcal/mol

Br[C:1]1=[CH:2]CS1.Cn1cc[nH:3]c1=[O:4]>>Cn1cc[n:3]c1[O:4][C@@H:2]1CS[C@H:1]1Br
broken N3-H5; formed C1-H5, C2-O4
barrier 37.7 ± 0.8 kcal/mol

Br[C:1]1=C[CH2:2]S1.Cn1cc[nH][c:3]1=[O:4]>>CN1C=CN[C@@:3]1([C@:1]1(Br)C=[CH:2]S1)[OH:4]
broken C2-H5; formed C1-C3, H5-O4
barrier 48.3 ± 0.8 kcal/mol

C=CC[CH:1]([CH3:2])[O:3]C(CF)=[NH:4]>>C=CC[CH:1]=[CH2:2].FCC(=[O:3])[NH2:4]
broken C1-O3, C2-H5; formed N4-H5
barrier 48.3 ± 0.7 kcal/mol

C=CC[CH:1]([CH3:2])[O:3]C(=N)CF>>C=CC[CH:1]=[CH2:2].N=C(CF)[OH:3]
broken C1-O3, C2-H4; formed O3-H4
barrier 65.3 ± 0.7 kcal/mol

N=C(CF)O[CH:3]([CH2:2]C=[CH2:1])[CH3:4]>>C([CH3:1])=[CH2:2].N=C(CF)O[CH:3]=[CH2:4]
broken C2-C3, C4-H5; formed C1-H5
barrier 66.0 ± 0.7 kcal/mol

C=CCC(C)[O:1][C:2](CF)=[NH:3]>>C=CCC(C)[OH:1].FC[C:2]#[N:3]
broken O1-C2, N3-H4; formed O1-H4
barrier 68.5 ± 0.7 kcal/mol

C=CCC(C)[O:1][C:2](=N)[CH2:3]F>>C=CCC(C)[OH:1].N=[C:2]=[CH:3]F
broken O1-C2, C3-H4; formed O1-H4
barrier 86.8 ± 0.7 kcal/mol

N=C(CF)OC(C[CH:2]=[CH2:1])[CH3:3]>>N=C(CF)OC1C[CH2:2][CH2:1][CH2:3]1
broken C3-H4; formed C1-C3, C2-H4
barrier 108.1 ± 0.7 kcal/mol